Isomers by computed energy, kJ/mol (gas phase, no zero-point energy; best shapes found; from a machine-learned potential, ±1 kJ/mol)

| isomer | energy |
|---|---|
| C#C/C=C/C=C | 0 |
| C1=CC=CCC=1 | 54 |
| C#CC1C=CC1 | 61 |
| C=C=CC1C=C1 | 153 |